Isomers, calculated energies in kcal/mol (electronic energies, gas phase; best shapes found; from a machine-learned potential, ±0.6 kcal/mol)

| isomer | energy |
|---|---|
| CC1=NCCC(Cl)=C1S | 0.0 |
| CC1=C(S)C(Cl)CC=N1 | 1.0 |
| CC1=C(S)C(Cl)=CCN1 | 5.2 |
| CC1=[NH+]CCC(Cl)=C1[S-] | 14.8 |
| C[C@@]12N=CC[C@]1(Cl)[C@H]2S | 15.3 |
| C=N/C(C)=C(/S)C(=C)Cl | 28.0 |
| C[C-]1[NH+]=CCC(Cl)=C1S | 28.0 |